Computed barriers and reaction energies (electronic energies, gas phase; products apart; closed-shell steps only)

OCC(C1CCC1)[CH2:1][CH2:2][Cl:3]>>OCC(C1CCC1)[CH:1]=[CH2:2].[ClH:3]
broken C1-H4, C2-Cl3; formed Cl3-H4
barrier 2.77 ± 0.03 eV, reaction energy 0.84 ± 0.03 eV

OCC(CCCl)[CH:1]1[CH2:2][CH2:3][CH2:4]1>>OCC(CCCl)[CH:1]=[CH2:4].[CH2:2]=[CH2:3]
broken C1-C2, C3-C4
barrier 3.03 ± 0.09 eV, reaction energy 0.97 ± 0.03 eV

ClCC[CH:1](C1CCC1)[CH2:2][OH:3]>>ClCC[CH2:1]C1CCC1.[CH2:2]=[O:3]
broken C1-C2, O3-H4; formed C1-H4
barrier 4.05 ± 0.03 eV, reaction energy 0.79 ± 0.03 eV

ClCCC(C[OH:1])C1C[CH2:2][CH2:3]1>>ClCC[C@@H]1C[O:1][CH2:2]C[C@@H]1[CH3:3]
broken O1-H4, C2-C3; formed O1-C2, C3-H4
barrier 4.10 ± 0.09 eV, reaction energy -0.75 ± 0.03 eV

OC[CH:1](CCCl)[CH:2]1CC[CH2:3]1>>OC/[C:1](CCCl)=[CH:2]\CC[CH3:3]
broken C1-H4, C2-C3; formed C3-H4
barrier 4.16 ± 0.03 eV, reaction energy -0.24 ± 0.03 eV

Fc1ccc([CH:1](CC(F)(F)F)[CH2:2][OH:3])[cH:4]c1>>FC1=C[CH2:4]/C(=[CH:1]\CC(F)(F)F)C=C1.[CH2:2]=[O:3]
broken C1-C2, O3-H5; formed C4-H5
barrier 2.70 ± 0.05 eV, reaction energy 2.11 ± 0.05 eV

Fc1ccc(C(CC(F)(F)F)C[OH:1])[cH:2][cH:3]1>>FC1=CC=C2[C@@H](CC(F)(F)F)C[O:1][C@H:2]2[CH2:3]1
broken O1-H4; formed O1-C2, C3-H4
barrier 3.63 ± 0.05 eV, reaction energy 1.05 ± 0.05 eV

Fc1cc[c:2](C(CC(F)(F)F)C[OH:1])[cH:3]c1>>FC1=C[CH2:3][C@@:2]2(C=C1)[C@@H](CC(F)(F)F)C[O:1]2
broken O1-H4; formed O1-C2, C3-H4
barrier 3.67 ± 0.05 eV, reaction energy 1.73 ± 0.05 eV

Fc1ccc([CH:1](CC(F)(F)F)[CH2:2][OH:3])cc1>>Fc1ccc([CH2:1]CC(F)(F)F)cc1.[CH2:2]=[O:3]
broken C1-C2, O3-H4; formed C1-H4
barrier 4.06 ± 0.05 eV, reaction energy 0.80 ± 0.05 eV

Fc1ccc(C[CH:1](S)[CH2:2][OH:3])cc1>>Fc1ccc(C[C:1](S)=[CH2:2])cc1.[OH2:3]
broken C1-H4, C2-O3; formed O3-H4
barrier 3.12 ± 0.04 eV, reaction energy 0.48 ± 0.04 eV

OC[CH:2]([CH2:1]c1ccc(F)cc1)[SH:3]>>Fc1ccc([CH3:1])cc1.OC[CH:2]=[S:3]
broken C1-C2, S3-H4; formed C1-H4
barrier 3.39 ± 0.04 eV, reaction energy 0.99 ± 0.04 eV

Fc1ccc(C[CH:1](S)[CH2:2][OH:3])cc1>>Fc1ccc(C[CH2:1]S)cc1.[CH2:2]=[O:3]
broken C1-C2, O3-H4; formed C1-H4
barrier 4.12 ± 0.04 eV, reaction energy 0.94 ± 0.04 eV